Easiest reactions found, calculated (gas phase, electronic energies; relative to separate molecules; from a machine-learned potential, ±0.5 kcal/mol)

reaction, barrier, reaction energy (kcal/mol)
BO.C=CCC=C >> C=CCCCBO  12.1  -33.8
BO.C=CCC=C >> C=CCC(C)BO  17.2  -32.9
BO.C=CCC=C >> C=CCC1C[BH2-][OH+]1  32.7  +15.4
BO.C=CCC=C >> C[C@H]1C[C@@H]1CBO  48.2  -29.0
BO.C=CCC=C >> BOC(C)CC=C  49.1  -18.7
BO.C=CCC=C >> BOCCCC=C  55.8  -14.7
C/C(Cl)=C/C1(O)NCO1 >> C/C(Cl)=C/C(=O)NCO  32.4  -31.4